Isomers, calculated energies in kcal/mol (electronic energies, gas phase; best shapes found; ±0.7 kcal/mol)

isomer,energy
C[C@@H]1C[C@@H]2SP12,0.0
CC1CC(S)=P1,16.3
CC1CC(=S)P1,18.7
CC1C=C(S)P1,21.2
C=C1S[PH]1=CC,47.9

---

isomer,energy
CCC1=NC[C@@](C)(F)[Si@H]1C,0.0
C=C(F)[SiH](C)/C(CC)=N/C,19.8
CC[C@]12N(C)[Si@@]1(C)[C@]2(C)F,29.6
C=N[C@@]1(CC)[Si@H](C)[C@]1(C)F,38.5
C=C[C@]1(NC)[Si@H](C)[C@]1(C)F,44.9
C=[NH+][C@@]1(CC)[Si-](C)[C@]1(C)F,67.0